Computed reactions, easiest found (gas phase, electronic energies; products apart; closed-shell steps only; machine-learned potential)

Reactions of CC(N)(ON)C(=O)CCN
  C/C(N)=C(/O)CCN.N=O   Ea = 46 ± 1 kcal/mol   ΔE = 38 ± 2 kcal/mol
  CC(N)(ON)/C(O)=C/CN   Ea = 50 ± 1 kcal/mol   ΔE = 7 ± 1 kcal/mol
  CC(N)=O.NCCC(N)=O   Ea = 57 ± 2 kcal/mol   ΔE = -59 ± 1 kcal/mol
  CC(=N)C(=O)CCN.NO   Ea = 65 ± 1 kcal/mol   ΔE = 16 ± 1 kcal/mol


Reactions of CC(N)(O)NCN
  CC(=O)NCN.N   Ea = 37 ± 1 kcal/mol   ΔE = -8 ± 1 kcal/mol  (loss of ammonia)
  CC(N)=O.NCN   Ea = 40 ± 1 kcal/mol   ΔE = -2 ± 1 kcal/mol
  CC(=N)NCN.O   Ea = 40 ± 1 kcal/mol   ΔE = 3 ± 1 kcal/mol  (loss of water)
  C/C(N)=N/CN.O   Ea = 43 ± 1 kcal/mol   ΔE = 5 ± 1 kcal/mol  (loss of water)
  CC(=N)O.NCN   Ea = 58 ± 1 kcal/mol   ΔE = 9 ± 1 kcal/mol
  C=NC(C)(N)O.N   Ea = 60 ± 1 kcal/mol   ΔE = 13 ± 1 kcal/mol  (loss of ammonia)